Computed reactions, easiest found (gas phase, electronic energies; products apart; closed-shell steps only; from a machine-learned potential)

CCC[BH-](CC)[S+]1CN1C(N)N
→ C=[N+](S[BH-](CC)CCC)C(N)N: barrier 25.5 ± 0.8 kcal/mol, energy change -6.4 ± 0.8 kcal/mol


O=C=C=C(O)O
→ O=C=CC(=O)O: barrier 30.3 ± 0.3 kcal/mol, energy change -28.3 ± 0.2 kcal/mol
→ O=C(O)C#CO: barrier 47.1 ± 0.3 kcal/mol, energy change 9.8 ± 0.2 kcal/mol
→ O.O=C=C=C=O: barrier 47.2 ± 0.3 kcal/mol, energy change -4.5 ± 0.2 kcal/mol


C[SiH2]N1C(=S)SCC1C
→ C=CCS/C(S)=N/[SiH2]C: barrier 73.2 ± 0.6 kcal/mol, energy change 31.8 ± 0.6 kcal/mol
→ C[SiH2]N(C=S)C(C)C=S: barrier 76.9 ± 2.1 kcal/mol, energy change 29.3 ± 0.6 kcal/mol
→ CC1=NC(=S)SC1.C[SiH3]: barrier 80.6 ± 0.6 kcal/mol, energy change 46.0 ± 0.6 kcal/mol
→ C[SiH2][NH+]1C(=S)S[CH-]C1C: barrier 81.5 ± 0.6 kcal/mol, energy change 74.3 ± 0.6 kcal/mol
→ C=CCSC(=S)N[SiH2]C: barrier 82.7 ± 0.6 kcal/mol, energy change 17.8 ± 0.6 kcal/mol
→ C=C(C)N([SiH2]C)C(=S)S: barrier 85.3 ± 2.1 kcal/mol, energy change 21.7 ± 0.6 kcal/mol
→ C[SiH2]SC1N=C(C)CS1: barrier 86.5 ± 0.6 kcal/mol, energy change 14.1 ± 0.6 kcal/mol


CC1(C)OC1C=C=S
→ CC1(C)C=CC(=S)O1: barrier 34.9 ± 0.6 kcal/mol, energy change -41.8 ± 0.6 kcal/mol
→ CC(C)(O)C=C=C=S: barrier 45.2 ± 2.1 kcal/mol, energy change -1.4 ± 0.6 kcal/mol
→ C=C(C)O/C=C\C=S: barrier 47.5 ± 0.6 kcal/mol, energy change -9.0 ± 0.6 kcal/mol
→ CC1(C)OC=CC1=S: barrier 51.4 ± 0.6 kcal/mol, energy change -38.8 ± 0.6 kcal/mol
→ C[C@]12CC(S)=C[C@H]1O2: barrier 55.0 ± 0.6 kcal/mol, energy change -16.9 ± 0.6 kcal/mol
→ CC1(C)OC1C#CS: barrier 58.1 ± 0.6 kcal/mol, energy change 13.2 ± 0.6 kcal/mol
→ C=C(C)C(O)C=C=S: barrier 60.2 ± 0.6 kcal/mol, energy change -6.3 ± 0.6 kcal/mol
→ CC(=O)/C=C\C(C)=S: barrier 65.5 ± 0.7 kcal/mol, energy change -24.1 ± 0.6 kcal/mol


CC1(C)COC1[SiH3]
→ CC1(C)CO[SiH2]C1: barrier 50.1 ± 0.5 kcal/mol, energy change -60.0 ± 0.5 kcal/mol
→ C=O.CC(C)=C[SiH3]: barrier 53.4 ± 0.5 kcal/mol, energy change 4.7 ± 0.5 kcal/mol
→ CC(C)(C=[SiH2])CO: barrier 57.7 ± 0.5 kcal/mol, energy change 4.3 ± 0.5 kcal/mol
→ C=C(C)C.O=C[SiH3]: barrier 66.3 ± 0.6 kcal/mol, energy change 9.3 ± 0.5 kcal/mol
→ CC(C)(C)C1O[SiH2]1: barrier 82.7 ± 0.6 kcal/mol, energy change -25.5 ± 0.5 kcal/mol


N[C@H]1C[C@H](O)NCN1
→ NCNC(N)CC=O: barrier 43.2 ± 0.6 kcal/mol, energy change 11.3 ± 0.6 kcal/mol
→ NC1CC=NCN1.O: barrier 57.1 ± 0.6 kcal/mol, energy change 12.7 ± 0.6 kcal/mol
→ N=CCC(O)NCN: barrier 62.3 ± 0.6 kcal/mol, energy change 14.3 ± 0.6 kcal/mol
→ C=NC(O)CC(N)N: barrier 62.9 ± 0.6 kcal/mol, energy change 10.2 ± 0.6 kcal/mol